Calculated reaction energies (electronic energies, gas phase; products apart; closed-shell steps only; machine-learned potential, ±0.6 kcal/mol)

reaction, reaction energy (kcal/mol)
CCC(=O)C/C=N/C>>CCC(=O)/C=C\NC,-7.8
CCC(=O)C/C=N/C>>CC/C(O)=C\C=N\C,6.3
CCC(=O)C/C=N/C>>CC/C(O)=C/C=N/C,-1.8
CCC(=O)C/C=N/C>>C/C=C(\O)C/C=N/C,10.7
C/C=C(\S)CN=N>>C=C(S)CC.N#N,-52.6